Calculated reactions, lowest barriers found (gas phase, electronic energies; relative to separate molecules; ±0.7 kcal/mol)

Start: CC(=C=O)N(C)C.O=CO
- C=C(C(=O)OCO)N(C)C: activation energy 47.8 kcal/mol; ΔE -21.3 kcal/mol  (addition)
- CN1CC(=O)C1(C)C(O)O: activation energy 59.9 kcal/mol; ΔE -14.7 kcal/mol